Easiest reactions found, calculated (electronic energies, gas phase; products apart; closed-shell steps only; ±0.6 kcal/mol)

From C/N=C/C([SiH2]C)C(=N)F

| product | barrier (kcal/mol) | reaction energy (kcal/mol) |
|---|---|---|
| C=[SiH2].CN/C=C/C(=N)F | 48.8 | 52.3 |
| C/N=C/C(C#N)[SiH2]C.F | 49.4 | 4.4 |
| CN/C=C(\[SiH2]C)C(=N)F | 52.5 | -4.8 |
| C/N=C/C([SiH2]C)=C(/N)F | 61.5 | 0.5 |
| C/N=C/[C@@H]1[C@H](F)N[Si@H]1C | 72.6 | -11.8 |
| C/N=C/C[SiH2]C.N#CF | 108.5 | 37.6 |

---

From NN[C@@H]1[C@H](Cl)[C@@H]1Cl

| product | barrier (kcal/mol) | reaction energy (kcal/mol) |
|---|---|---|
| [NH3+]N[C-]1[C@@H](Cl)[C@H]1Cl | 65.2 | 63.1 |